Isomers, calculated energies in kcal/mol (gas phase, electronic energies; best shapes found; machine-learned potential)

CCOC(=O)C=O  0.0
O=C(O)C1CCO1  6.0 ± 0.3
CCOC1OC1=O  25.6 ± 0.3

CCC1=CC(N)C(=S)CC1  0.0
C=C(C=N)S/C=C(/C)CC  18.7 ± 0.7
C=C(CC)[C@@H]1SC(=C)[C@H]1N  20.2 ± 0.7
C=C(CC)[C@@H]1S[C@@]2(C)N[C@@H]12  32.4 ± 0.7

CC(=N)/C=C(\C)Cl  0.0
C=C1CC(C)(Cl)N1  9.2 ± 0.5
CC1=CC(C)(Cl)N1  15.8 ± 0.5
C[C@H]1[C@@H]2N1[C@@]2(C)Cl  30.1 ± 0.5
C[C@H]1[C@@H]2N1[C@]2(C)Cl  33.6 ± 0.5

C=C(C)CC(=O)N(C)C  0.0
CC1=CC(N(C)C)OC1  20.0 ± 0.6
C=C1COC(N(C)C)C1  23.7 ± 0.6
C=C(C)/C=C(/O)N(C)C  24.4 ± 0.6
C=C1CC(O)(N(C)C)C1  31.9 ± 0.6
C=C(C)/C=C(/[O-])[NH+](C)C  32.9 ± 0.6